Calculated reactions, lowest barriers found (gas phase, no zero-point energy; relative to separate molecules; machine-learned potential, ±3 kJ/mol)

# C=COC(=O)O.NCOC=O
* C=COC(=O)OC(O)OCN, barrier 83 kJ/mol; reaction energy 14 kJ/mol
* CC(NCOC=O)OC(=O)O, barrier 254 kJ/mol; reaction energy -109 kJ/mol